Calculated reaction energies (electronic energies, gas phase; relative to the pair in contact; products in contact; machine-learned potential, ±0.4 kcal/mol)

{"reactant": "CC#CC=N.[OH-]", "reactions_kcal_mol": [{"product": "C[C-]=C=C=N.O", "reaction_energy": -1.7, "type": "hydrogen transfer between molecules"}]}